Computed reactant, transition state and product (gas phase, electronic energies; from a machine-learned potential, ±0.7 kcal/mol)

CCC1(/C=C(/NC)NO)OS1 → CC/C(=C/C(NO)=[NH+]/C)O[S-] (ring opening)

Reactant (Å):
C -0.3 -3.1 0.5
C 1.1 -2.4 0.8
C 1.2 -1.0 0.1
C 0.2 -0.0 0.6
C -0.2 1.1 -0.1
N -1.4 1.8 0.3
C -1.4 3.2 0.2
N 0.5 1.7 -1.1
O -0.3 1.9 -2.3
O 1.4 -1.1 -1.2
S 2.9 -0.6 -0.4
H -0.4 -3.2 -0.6
H -0.3 -4.0 0.9
H -1.1 -2.5 0.9
H 1.9 -3.0 0.5
H 1.2 -2.2 1.9
H -0.3 -0.2 1.6
H -1.8 1.4 1.1
H -1.2 3.5 -0.8
H -2.4 3.5 0.5
H -0.7 3.7 0.9
H 1.3 1.1 -1.4
H -0.6 1.0 -2.5

Transition state (Å), 4.9 kcal/mol above it:
C -0.2 -3.2 1.0
C 1.1 -2.4 0.9
C 0.9 -1.1 0.0
C 0.0 -0.1 0.5
C -0.3 1.1 -0.2
N -1.4 1.7 -0.0
C -1.6 3.2 -0.0
N 0.7 1.6 -1.0
O 0.3 2.3 -2.1
O 1.2 -1.2 -1.3
S 2.8 -0.7 -0.9
H -0.6 -3.4 -0.0
H -0.1 -4.1 1.5
H -1.0 -2.6 1.5
H 1.9 -2.9 0.4
H 1.4 -2.1 1.9
H -0.4 -0.2 1.5
H -2.0 1.2 0.6
H -1.1 3.6 -0.9
H -2.6 3.4 -0.1
H -1.1 3.6 0.9
H 1.6 1.1 -1.1
H 0.1 1.7 -2.8

Product (Å), at -0.6 kcal/mol:
C -0.0 -3.6 0.5
C 0.7 -2.4 1.0
C 0.5 -1.1 0.2
C -0.1 -0.0 0.8
C -0.2 1.2 0.0
N -1.3 1.9 0.2
C -1.5 3.3 -0.1
N 0.8 1.5 -0.7
O 0.6 2.5 -1.7
O 0.7 -1.2 -1.1
S 2.4 -0.8 -1.4
H 0.2 -3.7 -0.6
H 0.2 -4.5 1.0
H -1.1 -3.4 0.5
H 1.8 -2.6 0.9
H 0.5 -2.2 2.1
H -0.4 -0.0 1.8
H -2.0 1.5 0.8
H -1.8 3.4 -1.2
H -2.3 3.7 0.5
H -0.6 3.9 0.0
H 1.6 0.9 -0.9
H 0.9 2.1 -2.5

Changing bonds at start, saddle and product (Å; atoms numbered as listed): C3–S11 1.84, 2.19, 2.57


CCN=C=NC(C)=S → C/C(S)=N/C1=NC1C

Reactant (Å):
C 2.9 1.1 1.2
C 1.6 0.5 1.5
N 0.6 0.8 0.4
C -0.4 0.3 0.0
N -1.5 0.1 -0.4
C -1.7 -1.1 -1.2
C -3.1 -1.1 -1.8
S -0.6 -2.2 -1.4
H 2.8 2.2 1.0
H 3.6 1.0 2.0
H 3.3 0.7 0.2
H 1.2 1.0 2.4
H 1.7 -0.5 1.7
H -3.8 -1.0 -1.1
H -3.2 -0.2 -2.5
H -3.2 -2.0 -2.4

Transition state (Å), 45.7 kcal/mol above it:
C 2.4 0.9 0.6
C 1.0 0.7 1.2
N 0.1 2.1 0.9
C -0.4 1.1 0.3
N -1.3 0.5 -0.4
C -1.2 -0.8 -0.7
C -2.3 -1.3 -1.5
S 0.0 -1.8 -0.1
H 2.9 1.7 1.1
H 2.9 -0.1 0.8
H 2.3 1.0 -0.5
H 0.9 0.5 2.2
H 0.6 -0.4 0.7
H -3.1 -1.7 -0.8
H -2.7 -0.6 -2.1
H -2.0 -2.2 -2.1

Product (Å), at 24.6 kcal/mol:
C 2.3 1.0 0.6
C 0.9 1.1 1.2
N 0.0 2.2 0.7
C -0.3 1.1 0.4
N -1.2 0.5 -0.4
C -1.2 -0.8 -0.6
C -2.3 -1.4 -1.5
S -0.1 -2.0 -0.0
H 3.0 1.7 1.1
H 2.8 0.0 0.6
H 2.3 1.4 -0.4
H 0.9 0.8 2.2
H 0.6 -1.2 0.7
H -2.9 -2.0 -0.9
H -2.9 -0.6 -1.9
H -1.9 -2.0 -2.3

Bond lengths, start to saddle to product (Å; atoms in order): C2–H13 1.09, 1.35, 2.32; C2–C4 2.47, 1.64, 1.46; S8–H13 4.18, 1.71, 1.34